Calculated reaction path (gas phase, electronic energies; machine-learned potential, ±0.6 kcal/mol)

CN(C)N(CN)C(=O)O → C=N.C[NH+](C)/N=C(/[O-])O

Start (Å)
O -0.26 1.49 -1.64
C -0.66 0.19 -1.52
O -1.36 -0.34 -2.35
N -0.18 -0.40 -0.40
C -0.45 -1.82 -0.15
N -1.32 -2.09 0.96
N 0.59 0.22 0.59
C 1.93 0.56 0.13
C -0.09 1.33 1.25
H -0.67 1.79 -2.45
H 0.50 -2.30 0.04
H -0.89 -2.22 -1.06
H -2.24 -1.69 0.81
H -0.94 -1.69 1.81
H 2.38 -0.32 -0.32
H 1.94 1.39 -0.59
H 2.52 0.85 1.00
H 0.49 1.58 2.14
H -1.08 1.00 1.56
H -0.18 2.22 0.63

Saddle point (Å), 43 kcal/mol above the start
O 0.36 1.52 -1.79
C -0.31 0.31 -1.80
O -0.69 -0.18 -2.85
N -0.51 -0.24 -0.59
C -0.76 -2.12 -0.08
N -0.60 -2.07 1.23
N 0.15 0.25 0.55
C 1.62 0.31 0.47
C -0.46 1.45 1.14
H 0.39 1.77 -2.72
H 0.07 -2.46 -0.68
H -1.73 -2.25 -0.55
H -1.50 -1.97 1.68
H -0.07 -0.67 1.19
H 1.97 -0.63 0.06
H 1.93 1.14 -0.15
H 2.00 0.42 1.49
H -0.03 1.62 2.12
H -1.53 1.27 1.22
H -0.28 2.30 0.49

Product (Å), 32 kcal/mol from the start
O 0.81 1.75 -1.80
C 0.07 0.59 -2.06
O -0.25 0.36 -3.21
N -0.24 -0.18 -1.01
C -1.51 -2.62 0.52
N -0.98 -2.00 1.50
N 0.23 0.29 0.28
C 1.70 0.28 0.47
C -0.41 1.54 0.77
H 0.91 2.13 -2.68
H -1.41 -2.18 -0.47
H -2.05 -3.55 0.64
H -1.13 -2.49 2.38
H -0.14 -0.47 0.88
H 2.06 -0.67 0.10
H 2.13 1.10 -0.10
H 1.91 0.40 1.53
H -0.18 1.66 1.83
H -1.47 1.44 0.62
H -0.02 2.38 0.20

Changing bonds at start, saddle and product (Å; atoms numbered as listed): N4–C5 1.46, 1.97, 3.15; N6–H14 1.01, 1.50, 1.85; N7–H14 2.74, 1.14, 1.03